Calculated start, saddle point and product (gas phase, no zero-point energy; ±3 kJ/mol)

CC1=C(C)C([SiH3])CCC1 → CC1=CCCC=C1C.[SiH4]

Reactant (Å):
C -2.135 -1.603 -0.259
C -0.818 -0.907 -0.077
C -0.666 0.340 0.401
C -1.800 1.239 0.808
C 0.703 0.951 0.611
Si 1.097 2.263 -0.691
C 1.804 -0.109 0.692
C 1.695 -1.065 -0.485
C 0.354 -1.785 -0.445
H -2.994 -1.007 0.029
H -2.152 -2.523 0.331
H -2.265 -1.901 -1.302
H -1.746 1.447 1.880
H -1.731 2.204 0.302
H -2.780 0.825 0.595
H 0.674 1.504 1.558
H 2.480 2.748 -0.483
H 0.183 3.418 -0.579
H 0.986 1.721 -2.060
H 1.686 -0.675 1.621
H 2.790 0.360 0.725
H 1.781 -0.507 -1.419
H 2.510 -1.789 -0.474
H 0.149 -2.253 -1.412
H 0.398 -2.608 0.277

Transition state (Å), 241 kJ/mol above it:
C -2.195 -1.329 -0.230
C -0.789 -0.884 0.052
C -0.526 0.238 0.857
C -1.655 1.026 1.458
C 0.765 0.761 0.823
Si 0.842 1.653 -1.419
C 1.951 -0.175 0.752
C 1.681 -1.363 -0.197
C 0.276 -1.297 -0.756
H -2.851 -0.492 -0.475
H -2.627 -1.829 0.639
H -2.217 -2.033 -1.059
H -1.281 1.830 2.086
H -2.286 1.466 0.681
H -2.294 0.386 2.066
H 0.941 1.699 1.340
H 1.888 2.529 -0.835
H -0.473 2.329 -1.372
H 1.236 1.617 -2.858
H 2.135 -0.555 1.759
H 2.845 0.374 0.458
H 2.394 -1.380 -1.022
H 1.791 -2.303 0.342
H 0.587 0.011 -1.381
H 0.062 -1.993 -1.561

Product (Å), at 96 kJ/mol:
C -2.204 -1.534 0.066
C -0.774 -1.100 0.212
C -0.484 0.214 0.825
C -1.600 1.203 0.992
C 0.763 0.481 1.246
Si 0.832 2.218 -2.060
C 1.862 -0.539 1.136
C 1.670 -1.410 -0.099
C 0.243 -1.865 -0.217
H -2.771 -0.835 -0.551
H -2.703 -1.581 1.035
H -2.258 -2.517 -0.395
H -1.221 2.134 1.412
H -2.078 1.431 0.039
H -2.375 0.818 1.657
H 0.974 1.425 1.733
H 1.916 2.513 -1.106
H -0.466 2.593 -1.477
H 1.047 2.998 -3.294
H 1.848 -1.169 2.033
H 2.836 -0.052 1.110
H 1.935 -0.840 -0.996
H 2.341 -2.268 -0.066
H 0.836 0.781 -2.389
H 0.033 -2.811 -0.702

Bond lengths, start to saddle to product (Å; atoms in order): C5-Si6 1.89, 2.41, 3.74; C9-H24 1.09, 1.48, 3.47; Si6-H24 4.67, 1.66, 1.47


C=CCNC(N)=S → C=CCSC(=N)N ([3,3] sigmatropic shift)

Reactant (Å):
N -0.083 1.431 0.119
C 1.205 1.399 0.529
S 2.113 2.783 0.682
N 1.691 0.168 0.840
C -1.014 0.320 0.194
C -0.793 -0.712 -0.874
C -0.673 -2.015 -0.624
H -0.435 2.359 -0.035
H 1.285 -0.649 0.414
H 2.678 0.148 1.021
H -0.962 -0.149 1.180
H -2.011 0.745 0.086
H -0.733 -0.341 -1.890
H -0.537 -2.731 -1.420
H -0.727 -2.398 0.388

Transition state (Å), 155 kJ/mol above it:
N -1.326 0.135 0.786
C -0.534 1.146 0.446
S 0.996 1.390 1.134
N -0.849 1.785 -0.730
C -0.534 -1.331 -0.329
C 0.772 -1.432 0.145
C 1.696 -0.439 -0.157
H -1.004 -0.222 1.680
H -1.828 1.795 -0.964
H -0.345 2.631 -0.919
H -1.260 -2.092 -0.082
H -0.718 -0.790 -1.249
H 0.982 -2.111 0.961
H 1.581 0.125 -1.073
H 2.701 -0.496 0.235

Product (Å), at 39 kJ/mol:
N -1.785 0.985 1.592
C -0.806 1.164 0.800
S 0.903 0.965 1.270
N -1.010 1.543 -0.511
C 0.026 -1.845 -1.012
C 0.878 -1.428 -0.077
C 1.514 -0.080 -0.096
H -1.464 0.593 2.471
H -1.967 1.805 -0.689
H -0.334 2.194 -0.876
H -0.431 -2.821 -0.956
H -0.241 -1.212 -1.846
H 1.114 -2.059 0.770
H 1.350 0.424 -1.044
H 2.587 -0.137 0.085

Changing bonds at start, saddle and product (Å; atoms numbered as listed): N1-C5 1.45, 2.01, 4.25; S3-C7 5.70, 2.35, 1.83


C=C(C#CCN)C(C)C → C=C=C=CCN.C=CC (loss of propene)

Reactant (Å):
C 0.882 -0.635 -2.488
C 0.558 -0.500 -1.195
C -0.464 0.416 -0.783
C -1.322 1.170 -0.382
C -2.339 2.095 0.135
N -2.051 2.657 1.454
C 1.241 -1.295 -0.104
C 1.965 -0.370 0.872
C 0.244 -2.182 0.636
H 0.388 -0.059 -3.256
H 1.652 -1.332 -2.789
H -2.466 2.918 -0.566
H -3.298 1.580 0.188
H -1.949 1.907 2.125
H -1.160 3.136 1.429
H 1.979 -1.931 -0.595
H 2.468 -0.954 1.643
H 2.708 0.239 0.359
H 1.256 0.299 1.360
H -0.519 -1.574 1.123
H -0.254 -2.869 -0.046
H 0.754 -2.765 1.402

Transition state (Å), 278 kJ/mol above it:
C 1.624 0.216 -2.361
C 0.714 0.183 -1.392
C -0.418 0.811 -1.011
C -1.327 0.619 -0.113
C -2.619 1.254 0.293
N -2.622 1.845 1.630
C 1.114 -1.289 -0.097
C 2.403 -0.789 0.522
C 0.058 -1.588 0.768
H 1.582 0.970 -3.134
H 2.430 -0.502 -2.397
H -2.880 2.026 -0.427
H -3.409 0.503 0.261
H -2.431 1.135 2.325
H -1.877 2.525 1.702
H 1.224 -1.962 -0.941
H 2.898 -1.601 1.056
H 3.097 -0.402 -0.220
H 2.196 0.008 1.235
H -0.954 -0.328 0.502
H -0.682 -2.329 0.498
H 0.152 -1.356 1.822

Product (Å), at 144 kJ/mol:
C 1.699 0.623 -2.915
C 0.679 0.580 -2.078
C -0.292 0.532 -1.265
C -1.302 0.500 -0.414
C -2.395 1.535 -0.372
N -2.440 2.299 0.873
C 1.032 -1.910 0.890
C 2.121 -0.935 1.198
C 0.195 -2.419 1.794
H 1.771 1.398 -3.666
H 2.485 -0.118 -2.872
H -2.269 2.229 -1.201
H -3.363 1.049 -0.500
H -2.622 1.684 1.655
H -1.535 2.719 1.045
H 0.927 -2.207 -0.149
H 3.094 -1.345 0.923
H 1.986 -0.015 0.628
H 2.139 -0.691 2.258
H -1.332 -0.291 0.331
H -0.573 -3.127 1.517
H 0.267 -2.144 2.839

Bond lengths, start to saddle to product (Å; atoms in order): C2-C7 1.51, 2.00, 3.89; C9-H20 1.09, 1.64, 3.00; C4-H20 3.23, 1.19, 1.09